Isomers by computed energy, kcal/mol (gas phase, no zero-point energy; best shapes found; from a machine-learned potential)

CNCC(C)CC#N  0.0
CN[C@@H]1C(=N)C[C@H]1C  20.8 ± 0.6
CN[C@@H]1C(N)=C[C@H]1C  26.7 ± 0.6
C/N=C\C(C)C[C]N  51.9 ± 0.6
C[NH2+][CH-]C(C)CC#N  55.2 ± 0.6

C[C@@]1([SiH3])SC(=O)[C@@H]1OC#N  0.0
CC1([SiH3])SC(=N)OC1=C=O  5.2 ± 0.7
CC1(S)C(=C=O)O[C]N1[SiH3]  23.1 ± 0.8
CC([SiH3])(S)C(=C=O)OC#N  27.7 ± 0.7
CC1([SiH3])SN[C]OC1=C=O  48.3 ± 0.7

CCC1=NC(Cl)CC1  0.0
CCC1(Cl)CCC=N1  1.9 ± 0.6
CC[C@@H]1N=CC[C@@H]1Cl  5.2 ± 0.6

CC1=NC(C)(Cl)C/C1=C\O  0.0
CC(=N)C(/C=C(/C)Cl)=C/O  15.9 ± 0.7
CC(=N)/C(C=O)=C/C(C)Cl  16.0 ± 0.7
CC1=C(/C=C(/C)Cl)C(O)N1  32.0 ± 0.7

N=C(CF)C(O)P  0.0
N[C@@]1(CF)P[C@H]1O  2.6 ± 0.5
N[C@@]1(CF)P[C@@H]1O  3.0 ± 0.5
N/C(=C/F)C(O)P  5.5 ± 0.5

C=CC=C=CC=O  0.0
C#CC(=O)/C=C\C  4.6 ± 0.3
C=C/C=C1\C=CO1  14.8 ± 0.3
C1=CC2(C=CO2)C1  25.4 ± 0.3
C1=C[C-]2[O+]=CC2C1  47.4 ± 0.3